Calculated reactions, lowest barriers found (gas phase, no zero-point energy; machine-learned potential, ±1.1 kJ/mol)

Reactant: C#CC/C=[O+]\[O-]
Product: C#C/C=C\OO
Barrier: 78 kJ/mol
Reaction energy: -109 kJ/mol

Reactant: C#CC/C=[O+]\[O-]
Product: C1=C2CC2OO1
Barrier: 94 kJ/mol
Reaction energy: -25 kJ/mol

Reactant: C#CC/C=[O+]\[O-]
Product: O=CCC1=CO1
Barrier: 111 kJ/mol
Reaction energy: -187 kJ/mol